Calculated reactions (electronic energies, gas phase; reactants and products apart; closed-shell steps only)

reactant: CC/C=N\[C:1]1(SCC)NS[S:2]1
product: CC/C=N\[C:1](=[NH+]/S[S-:2])SCC
bonds: broken C1–S2
barrier: 17 ± 1 kcal/mol
reaction energy: -3 ± 1 kcal/mol

reactant: CC[S:3][C:2]1(/N=C\[CH2:1]C)NSS1
product: C/[CH:1]=C/N=[C:2]1/NSS1.CC[SH:3]
bonds: broken C1–H4, C2–S3; formed S3–H4
barrier: 38 ± 1 kcal/mol
reaction energy: 9 ± 1 kcal/mol

reactant: CC/C=N\[C:1]1(SCC)[NH:2][S:3][S:4]1
product: CC/C=N\[C:1](SCC)=[S:4].[NH:2]=[S:3]
bonds: broken C1–N2, S3–S4
barrier: 41 ± 2 kcal/mol
reaction energy: 23 ± 2 kcal/mol

---

reactant: BrCCc1c[cH:2]cc[cH:1]1.C[BH2:3]
product: C[BH:3][CH:2]1C=C[CH2:1]C(CCBr)=C1
bonds: broken B3–H4; formed C1–H4, C2–B3
barrier: 40 ± 1 kcal/mol
reaction energy: 1 ± 1 kcal/mol

reactant: BrCC[c:1]1cc[cH:2]cc1.C[BH2:3]
product: C[BH:3][C:1]1(CCBr)C=C[CH2:2]C=C1
bonds: broken B3–H4; formed C1–B3, C2–H4
barrier: 41 ± 1 kcal/mol
reaction energy: 1 ± 1 kcal/mol

---

reactant: C(=[O:3])[OH:4].O[C:1](CBr)=[O:2]
product: O[C:1](CBr)([OH:2])[O:3]C=[O:4]
bonds: broken O4–H5; formed C1–O3, O2–H5
barrier: 13 ± 1 kcal/mol
reaction energy: 1 ± 1 kcal/mol

reactant: BrCC(=[O:1])[OH:2].O[CH:4]=[O:3]
product: O[CH:4]([O:1]C(CBr)=[O:2])[OH:3]
bonds: broken O2–H5; formed O1–C4, H5–O3
barrier: 13 ± 1 kcal/mol
reaction energy: 0 ± 1 kcal/mol

reactant: O[C:1](CBr)=[O:2].O[CH:4]=[O:3]
product: O[C@:1]1(CBr)[O:2][C@@H:4](O)[O:3]1
bonds: formed C1–O3, O2–C4
barrier: 43 ± 1 kcal/mol
reaction energy: 16 ± 1 kcal/mol

---

reactant: CCC(CC)(C(C)P)/[N:1]=C/[OH:2]
product: CCC(CC)(C(C)P)[NH:1]C=[O:2]
bonds: broken O2–H3; formed N1–H3
barrier: 35 ± 1 kcal/mol
reaction energy: -10 ± 1 kcal/mol

---

reactant: NC(O)CC[SH:3].OCS[C:2](O)=[O:1]
product: NC(O)CC[S:3][C:2](O)(SCO)[OH:1]
bonds: broken S3–H4; formed O1–H4, C2–S3
barrier: 44 ± 1 kcal/mol
reaction energy: 10 ± 1 kcal/mol

reactant: NC(O)CC[SH:3].O=[C:1](O)[S:2]CO
product: NC(O)CC[S:3][C:1](=O)O.OC[SH:2]
bonds: broken C1–S2, S3–H4; formed C1–S3, S2–H4
barrier: 49 ± 1 kcal/mol
reaction energy: 0 ± 1 kcal/mol

---

reactant: B1CCC([NH2:1])=[CH:2]1
product: B1CCC(=[NH:1])[CH2:2]1
bonds: broken N1–H3; formed C2–H3
barrier: 73 ± 1 kcal/mol
reaction energy: 13 ± 1 kcal/mol

reactant: N[C:1]1=C[BH:2][CH2:3][CH2:4]1
product: N[CH:1](C=[BH:2])[CH:4]=[CH2:3]
bonds: broken B2–C3, C4–H5; formed C1–H5
barrier: 80 ± 1 kcal/mol
reaction energy: 64 ± 1 kcal/mol

reactant: B1C=[C:2]([NH2:1])[CH2:3]C1
product: B(C=[C:2]=[NH:1])C[CH3:3]
bonds: broken N1–H4, C2–C3; formed C3–H4
barrier: 94 ± 1 kcal/mol
reaction energy: 24 ± 1 kcal/mol

---

reactant: C[BH2:2].C[Si](C)(C)[CH2:1]Br
product: C[Si](C)(C)[CH:1](Br)[BH:2]C.[H:3][H:4]
bonds: broken C1–H3, B2–H4; formed C1–B2, H3–H4
barrier: 21 ± 1 kcal/mol
reaction energy: -3 ± 1 kcal/mol

reactant: C[BH2:2].C[Si](C)(CBr)[CH3:1]
product: C[Si](C)(CBr)[CH2:1][BH:2]C.[H:3][H:4]
bonds: broken C1–H3, B2–H4; formed C1–B2, H3–H4
barrier: 21 ± 1 kcal/mol
reaction energy: -3 ± 1 kcal/mol

reactant: C[BH2:3].C[Si:1](C)(CBr)[CH3:2]
product: C[BH:3][CH3:2].C[SiH:1](C)CBr
bonds: broken Si1–C2, B3–H4; formed Si1–H4, C2–B3
barrier: 22 ± 1 kcal/mol
reaction energy: -2 ± 1 kcal/mol

reactant: C[Si](C)(CBr)[CH3:1].[CH3:2][BH2:3]
product: C[Si](C)(CBr)[CH2:1][BH2:3].[CH4:2]
bonds: broken C1–H4, C2–B3; formed C1–B3, H4–C2
barrier: 31 ± 1 kcal/mol
reaction energy: -6 ± 1 kcal/mol

reactant: C[Si](C)(C)[CH2:1][Br:2].[CH3:3][BH2:4]
product: C[Si](C)(C)[CH:1]([CH3:3])[BH2:4].[BrH:2]
bonds: broken C1–Br2, C1–H5, C3–B4; formed C1–C3, C1–B4, Br2–H5
barrier: 45 ± 1 kcal/mol
reaction energy: -4 ± 1 kcal/mol

reactant: B[CH3:3].C[Si:2](C)(C)[CH2:1]Br
product: B[CH2:3][Si:2](C)(C)C.Br[CH3:1]
bonds: broken C1–Si2, C3–H4; formed C1–H4, Si2–C3
barrier: 81 ± 1 kcal/mol
reaction energy: -4 ± 1 kcal/mol

---

reactant: CN1C(C)(C)[NH:1]1.N1NC(=[C:3]=[CH2:2])S1
product: CN1C(C)(C)[N:1]1[CH2:2]/[CH:3]=C1/NNS1
bonds: broken N1–H4; formed N1–C2, H4–C3
barrier: 84 ± 1 kcal/mol
reaction energy: -37 ± 1 kcal/mol